Calculated reactions, lowest barriers found (gas phase, no zero-point energy; products apart; ±0.6 kcal/mol)

reaction, barrier, reaction energy (kcal/mol)
CC1(O)NC=CC1=O >> CC1(O)O/C1=C/C=N  46  +42
CC1(O)NC=CC1=O >> CC(=O)C(=O)CC=N  50  +10
CC1(O)NC=CC1=O >> CC1=NC=CC1=O.O  55  +21
CC1(O)NC=CC1=O >> C[C@@]1(O)N2C=C[C@]21O  101  +62
CC1(O)NC=CC1=O >> C[C@@]1(O)N2C=C[C@@]21O  104  +63